Loss of ketene: 5 computed examples (gas phase, no zero-point energy; products apart; closed-shell steps only; machine-learned potential)

(reaction energy; kcal/mol)
C=C(O)C(C)N(C)C>>C=C=O.CCN(C)C  19.8 ± 0.6
CC(C)C(O)C=C=O>>C=C=O.CC(C)C=O  13.3 ± 0.3
C=C(O)O/C(=C\S)OC>>C=C=O.COC(=O)CS  -16.7 ± 0.6
C=C(O)OC(=C=CC)C(N)F>>C=C=O.CC=C=C(O)C(N)F  10.4 ± 0.8
C=C(O)C=C=CN>>C#CCN.C=C=O  25.1 ± 0.5